Easiest reactions found, calculated (gas phase, electronic energies; relative to separate molecules; products apart, ions in contact; closed-shell steps only)

reaction, reaction energy, barrier (kcal/mol)
OC1(O)C[C@@H]2CS[C@H]1NS2>>O.O=C1C[C@@H]2CS[C@H]1NS2,10 ± 1,45 ± 1
OC1(O)C[C@@H]2CS[C@H]1NS2>>OC1(O)C=NSC(CS)C1,7 ± 1,50 ± 1
OC1(O)C[C@@H]2CS[C@H]1NS2>>O=C(O)CC1CSCNS1,-9 ± 1,80 ± 1
OC1(O)C[C@@H]2CS[C@H]1NS2>>C[C@@H]1CS[C@H](C(=O)O)NS1,-9 ± 1,82 ± 1
C1=C2CP2CC1.CC1CNC1=S>>C[C@@H]1CN=C1S[C@@]12CCCP1C2,-48 ± 1,12 ± 1
COC1=C(Cl)SNN1C>>CO/C(=C(/[S-])Cl)[N+](C)=N,1 ± 1,15 ± 1
COC1=C(Cl)SNN1C>>COc1csn[n+]1C.[Cl-],-12 ± 1,48 ± 1
COC1=C(Cl)SNN1C>>CN1NSC(C)(Cl)C1=O,-42 ± 1,48 ± 2
COC1=C(Cl)SNN1C>>C=[N+](N)/C(OC)=C(\[S-])Cl,12 ± 1,73 ± 1
Cc1ncn(C)c1P>>CN1C=N[C@@]2(C)P[C@@H]12,20 ± 1,51 ± 1
Cc1ncn(C)c1P>>CC1=NC(C)N=C1P,9 ± 1,59 ± 1
Cc1ncn(C)c1P>>CC1N=CN(C)C1=P,12 ± 1,72 ± 1
Cc1ncn(C)c1P>>C[C-]1N=C[NH+](C)C1=P,57 ± 1,78 ± 1
C[C@@H](O)[C@H](C)[C@]1(C=O)BO1>>C[C@@H](O)[C@H](C)[C@]1(C#[O+])[BH2-]O1,18 ± 1,32 ± 1
C[C@@H](O)[C@H](C)[C@]1(C=O)BO1>>C[C@H]1O[C@@H](O)[C@]2(BO2)[C@H]1C,-6 ± 1,39 ± 1
C[C@@H](O)[C@H](C)[C@]1(C=O)BO1>>B=O.C[C@H](C=C=O)[C@@H](C)O,-11 ± 1,49 ± 1
C[C@@H](O)[C@H](C)[C@]1(C=O)BO1>>C=C[C@H](C)[C@]1(C=O)BO1.O,16 ± 1,74 ± 1
CN1C[C@@H]2O[C@@H](S2)S1>>CN(CC=S)SC=O,-12 ± 1,24 ± 1
CN1C[C@@H]2O[C@@H](S2)S1>>CN(CC=O)SC=S,-11 ± 1,34 ± 1
C#CC(=N)C=O>>C#CC1=NC1O,27 ± 1,59 ± 2
C#CC(=N)C=O>>C#CC#N.[C-]#[O+].[H][H],19 ± 1,66 ± 1
C#CC(=N)C=O>>C=C1N=C1C=O,20 ± 1,88 ± 1
C#CC(=N)C=O>>C#C/C=N/C=O,0 ± 1,96 ± 2
NNC(=S)Cl.O[C@@H]1C[C@H]1OBr>>Cl.NNC(=S)O[C@@H]1C[C@H]1OBr,-8 ± 1,37 ± 1
C#CC(O)CC(=C=C)C(C)C>>C#CC1CC(C(C)C)=C(C)O1,-27 ± 1,58 ± 1
C#CC(O)CC(=C=C)C(C)C>>C=C=C(O)CC(=C=C)C(C)C,-4 ± 1,77 ± 1
CC/C=N/C(O)CSC>>CC/C=N/C=C/SC.O,14 ± 1,66 ± 1
CC/C=N/C(O)CSC>>C/C=C/NC(O)CSC,3 ± 1,72 ± 1
CC/C=N/C(O)CSC>>CC/C=N/C(C)=O.CS,5 ± 1,74 ± 1
N[C@@H]1C[C@@H]2[C@@H](P)[C@]12O>>N[C@@H]1CC[C@@H](P)C1=O,-43 ± 1,64 ± 1
N[C@@H]1C[C@@H]2[C@@H](P)[C@]12O>>N=CC[C@H]1[C@H](O)[C@@H]1P,-7 ± 1,89 ± 1
C=C(C)C1CC(=O)NC1=O>>C=C(C)C1CC(=O)N=C1O,16 ± 1,55 ± 1
C=C(C)C1CC(=O)NC1=O>>C=C(C)C1CC(O)=NC1=O,16 ± 1,55 ± 1
C=C(C)C1CC(=O)NC1=O>>CC(C)=CCC(=O)N=C=O,18 ± 1,72 ± 1
C=C(C)C1CC(=O)NC1=O>>C=C1C[C@@]2(O)NC(=O)C[C@@H]12,26 ± 1,73 ± 1
C=C(C)C1CC(=O)NC1=O>>C=C(C)C1=C(O)NC(=O)C1,18 ± 1,78 ± 1
C=C(C)C1CC(=O)NC1=O>>C=C(C)C1C=C(O)NC1=O,24 ± 1,79 ± 1
C=C(C)C1CC(=O)NC1=O>>C#CC.O=C1CC=C(O)N1,61 ± 1,80 ± 1
C=C(C)C1CC(=O)NC1=O>>C=C(C)C(=C=O)CC(N)=O,28 ± 1,85 ± 1
C=C(C)C1CC(=O)NC1=O>>C[C@@H]1COC2=NC(=O)[C@@H]1C2,60 ± 1,102 ± 1
C=C(C)C1CC(=O)NC1=O>>C=C(C)CCC(=O)N=C=O,18 ± 1,108 ± 1
C=C(C)C1CC(=O)NC1=O>>C=C(C)C(C)C(=O)N=C=O,19 ± 1,109 ± 1